[R]C1CC(=O)NC1=O: computed barriers against R (gas phase, no zero-point energy; closed-shell steps only; lowest routes found; ±0.03 eV)

R = cyclopropyl: O=C1CC(C2CC2)C(=O)N1 → NC(=O)C(C=C=O)C1CC1

barrier, reaction energy (eV)
R = hydroxy, 3.34, 1.28
R = amino, 3.41, 1.34
R = methoxymethyl, 3.47, 1.41
R = methoxy, 3.52, 1.44
R = fluoromethyl, 3.54, 1.36
R = 2-furyl, 3.60, 1.41
R = fluoro, 3.61, 1.19
R = chloro, 3.61, 1.32
R = cyano, 3.62, 1.37
R = bromo, 3.62, 1.31
R = hydroxymethyl, 3.62, 1.39
R = dimethylphosphino, 3.64, 1.39
R = ethynyl, 3.64, 1.37
R = trifluoromethyl, 3.65, 1.42
R = cyclopropyl, 3.67, 1.40
R = isopropyl, 3.67, 1.44
R = vinyl, 3.68, 1.45
R = ethyl, 3.68, 1.45
R = methyl, 3.69, 1.45
R = silyl, 3.70, 1.45
R = 2-oxopropyl, 3.72, 1.44
R = dimethylamino, 3.74, 1.22
R = 2-hydroxyethyl, 3.74, 1.48
R = carboxymethyl, 3.83, 1.39
R = cyanomethyl, 3.85, 1.38